Computed reactions, easiest found (gas phase, electronic energies; products apart; closed-shell steps only; machine-learned potential)

N#CSCC#CC1=C[SiH2]C=N1
1. C=C=C(N=C=S)C1=C[SiH2]C=N1; Ea = 111 ± 3 kJ/mol, ΔE -32 ± 3 kJ/mol  ([3,3] sigmatropic shift)

---

COC1(N)CC1
1. CCC(=N)OC; Ea = 243 ± 2 kJ/mol, ΔE -105 ± 2 kJ/mol
2. CO.N=C1CC1; Ea = 271 ± 2 kJ/mol, ΔE 119 ± 2 kJ/mol  (loss of methanol)
3. C=C(N)COC; Ea = 321 ± 9 kJ/mol, ΔE -31 ± 2 kJ/mol
4. CN.O=C1CC1; Ea = 322 ± 2 kJ/mol, ΔE 96 ± 2 kJ/mol  (loss of methylamine)
5. COC1([NH3+])[CH-]C1; Ea = 324 ± 2 kJ/mol, ΔE 309 ± 2 kJ/mol  ([1,3] hydrogen shift)

---

CC[C@@H](C)[C@](F)(C=O)SC
1. CC/C(C)=C(\C=O)SC.F; Ea = 216 ± 3 kJ/mol, ΔE 32 ± 3 kJ/mol  (loss of hydrogen fluoride)
2. CCC(C)C(=C=O)SC.F; Ea = 234 ± 3 kJ/mol, ΔE 36 ± 3 kJ/mol  (loss of hydrogen fluoride)
3. CC[C@@H](C)[C@@H](F)C(=O)SC; Ea = 302 ± 3 kJ/mol, ΔE -60 ± 3 kJ/mol
4. CS[C@]1(F)[C@H](C)CC[C@@H]1O; Ea = 324 ± 3 kJ/mol, ΔE -50 ± 3 kJ/mol
5. CCC(C)C(=S)C=O.CF; Ea = 336 ± 3 kJ/mol, ΔE 84 ± 3 kJ/mol  (loss of fluoromethane)